Computed reactions and their energies (gas phase, electronic energies; relative to separate molecules; ±0.8 kcal/mol)

reaction, reaction energy (kcal/mol)
C=C(Cl)C(=O)S.SC1CCCP1 -> C=C(Cl)[C@](O)(S)S[C@H]1CCCP1 | -2.2